Isomers by computed energy, kcal/mol (electronic energies, gas phase; best shapes found)

| isomer | energy |
|---|---|
| C[Si](C)(C)C(=O)CC(C=O)S(C)(=O)=O | 0.0 |
| C[Si](C)(C)C(=O)/C=C/C(O)S(C)(=O)=O | 7.5 ± 1.0 |
| C[Si](C)(C)C(=O)/C=C/C(O)=S(C)(=O)O | 53.5 ± 1.0 |

| isomer | energy |
|---|---|
| CP1CC(CO)CC1=O | 0.0 |
| CP(C)C(=O)/C=C/CO | 16.4 ± 0.6 |
| CP(C)C(=O)CC1CO1 | 27.9 ± 0.6 |

| isomer | energy |
|---|---|
| O=C(Br)/C=C\C(O)CF | 0.0 |
| O[C@@]1(Br)C=C[C@H](CF)O1 | 0.6 ± 0.6 |
| O=C(Br)C[C@@H]1O[C@H]1CF | 12.2 ± 0.6 |
| O/C(Br)=C\C=C(\O)CF | 14.0 ± 0.6 |
| O/C(Br)=C\[C@@H]1O[C@H]1CF | 27.1 ± 0.6 |

| isomer | energy |
|---|---|
| CC(O)/C=C/C(=O)C=O | 0.0 |
| O=C/C(O)=C/[C@@H]1C[C@@H]1O | 8.7 ± 0.4 |
| CC(O)C=C=C(O)C=O | 21.5 ± 0.4 |